Calculated relative energies of isomers, kcal/mol (electronic energies, gas phase; best shapes found)

| isomer | energy |
|---|---|
| O=C1C(CCl)C=N[PH]1=O | 0.0 |
| N=C1OPC(=O)C1CCl | 9.4 ± 0.6 |
| O=C1PON=CC1CCl | 44.5 ± 0.6 |
| OC1=PON=CC1CCl | 50.2 ± 0.6 |
| OC1=C(CCl)C=NOP1 | 53.6 ± 0.6 |
| [O-]C1=PO[NH+]=CC1CCl | 71.4 ± 0.6 |
| [NH+]#CC(CCl)C(=O)P[O-] | 72.9 ± 2.1 |

| isomer | energy |
|---|---|
| N=CC(NN)NS | 0.0 |
| N/C=C(\NN)NS | 0.9 ± 0.5 |
| N=NC(CN)NS | 1.7 ± 0.5 |
| NN[C@H]1[C@H](N)N1S | 15.8 ± 0.5 |

| isomer | energy |
|---|---|
| CCOC1=C[SiH2]NC1N | 0.0 |
| CCO/C(C=N)=C/[SiH2]N | 8.5 ± 0.6 |
| CCO/C=C/[SiH2]/N=C\N | 9.0 ± 0.6 |

| isomer | energy |
|---|---|
| C/C(Cl)=C(/C)C=N | 0.0 |
| C=C(Cl)/C(C)=C/N | 1.8 ± 0.5 |
| CC1=C(Cl)CC1N | 11.7 ± 0.5 |
| C[C@]12N[C@H]1C[C@@H]2Cl | 23.5 ± 0.5 |

| isomer | energy |
|---|---|
| C/N=C(\S)CCl | 0.0 |
| C/N=C/CSCl | 7.6 ± 0.4 |
| C/[N+]([S-])=C/CCl | 15.3 ± 0.4 |
| CNS/C=C/Cl | 17.4 ± 0.4 |
| CN1SC1CCl | 18.5 ± 0.4 |

| isomer | energy |
|---|---|
| CC1=CC(C)C(CCO)=C1O | 0.0 |
| CC1=C(O)[C@]2(CCO2)[C@H](C)C1 | 11.4 ± 0.4 |
| CCOC1=C(O)C(C)=CC1C | 11.6 ± 0.4 |